Easiest reactions found, calculated (gas phase, electronic energies; products apart; machine-learned potential, ±3 kJ/mol)

CC(=O)NC1COC(=O)C1

| product | reaction energy (kJ/mol) | barrier (kJ/mol) |
|---|---|---|
| C/C(O)=N\C1COC(=O)C1 | 52 | 201 |
| C=C(O)NC1COC(=O)C1 | 111 | 289 |
| C=C=O.NC1COC(=O)C1 | 175 | 326 |
| CC(=O)NC(C=C=O)CO | 130 | 333 |
| CC(=O)NC(C=O)CC=O | 82 | 347 |
| C.O=C=NC1COC(=O)C1 | 74 | 360 |
| CC(=O)/N=C/COC(C)=O | 92 | 416 |